Calculated relative energies of isomers, eV (electronic energies, gas phase; best shapes found)

| isomer | energy |
|---|---|
| COCC1CC=CC1 | 0.00 |
| C/C=C\C=C\COC | 0.58 ± 0.01 |
| C=C[C@H]1C[C@@H]1COC | 1.04 ± 0.01 |

---

| isomer | energy |
|---|---|
| C=CC/C=C\CCl | 0.00 |
| C[C@H]1C[C@H]1/C=C\Cl | 0.12 ± 0.02 |
| C[C@]12C[C@H]1[C@@H]2CCl | 0.81 ± 0.02 |

---

| isomer | energy |
|---|---|
| CN1C(=N)CSC1/C=C\C#N | 0.00 |
| CC(=N)/C=C\C1=NC(=N)CS1 | 0.05 ± 0.03 |
| C/N=C1\C=CC(=N)C(=N)CS1 | 0.77 ± 0.03 |
| CN1C(=N)CS/C1=C/C=C=N | 0.84 ± 0.03 |
| CN1[C@]23CS[C@]12C=CC(=N)N3 | 1.35 ± 0.03 |
| CS/C(=C/C=C=N)N(C)C#N | 1.56 ± 0.03 |

---

| isomer | energy |
|---|---|
| COCC1ON=C(C)S1 | 0.00 |
| CO/C=C/S/C(C)=N\O | 0.50 ± 0.03 |
| C/C=N/OC(=S)COC | 0.59 ± 0.03 |

---

| isomer | energy |
|---|---|
| C=C(/C=C\CCC(C)=O)CO | 0.00 |
| C=C(CO)C/C=C/CC(C)=O | 0.06 ± 0.02 |
| CC(=O)C/C=C/[C@H]1C[C@@H]1CO | 0.30 ± 0.02 |
| C[C@H]1C=C[C@H]([C@H]2C[C@@H]2CO)O1 | 0.44 ± 0.02 |

---

| isomer | energy |
|---|---|
| C=C(C=O)/C=C\CCCO | 0.00 |
| O=C=CCC/C=C/CCO | 0.14 ± 0.02 |
| O=C[C@H]1C[C@@H]1/C=C/CCO | 0.25 ± 0.02 |
| O/C=C1/CC1/C=C/CCO | 1.15 ± 0.02 |

---

| isomer | energy |
|---|---|
| N#C/C=C\C/C=C/CC(F)F | 0.00 |
| CC(/C=C/C=C(F)F)CC#N | 0.10 ± 0.03 |
| N#CCCC/C=C/C=C(F)F | 0.14 ± 0.03 |
| N#CC/C=C/C/C=C\C(F)F | 0.24 ± 0.03 |
| N#CC[C@H]1C[C@@H]1/C=C\C(F)F | 0.39 ± 0.03 |
| FC(F)/C=C\[C@H]1C[C@@H]1[C@@H]1C=N1 | 2.26 ± 0.03 |

---

| isomer | energy |
|---|---|
| O=CCCC/C=C/[SiH3] | 0.00 |
| OC/C=C/C=C\C[SiH3] | 0.31 ± 0.02 |
| OC[C@H]1C[C@@H]1/C=C/[SiH3] | 0.71 ± 0.02 |
| [SiH3]C[C@@H]1OC[C@H]2C[C@@H]21 | 2.57 ± 0.02 |

---

| isomer | energy |
|---|---|
| C[C@H]1C=CSC[C@@]1(S)Cl | 0.00 |
| C[C@H]1[C@H]2CSC[C@]1(Cl)S2 | 0.00 |
| C/C=C\CSCC(=S)Cl | 0.79 ± 0.03 |

---

| isomer | energy |
|---|---|
| C=CC(=C)CC1CC1 | 0.00 |
| C=CC[C@@H]1C[C@@H]1C=C | 0.16 ± 0.01 |
| C=C[C@H]1C[C@H]1C1CC1 | 0.41 ± 0.01 |
| C/C=C/CC=C1CC1 | 0.52 ± 0.01 |
| C/C=C\CC=C1CC1 | 0.57 ± 0.01 |